Computed activation energies (electronic energies, gas phase; relative to separate molecules; closed-shell steps only; machine-learned potential)

C/C(=C(\ON)[N:2](C)[OH:3])[OH:1]>>CC(/C(ON)=[N:2]/C)=[O:1].[OH2:3]
broken O1–H4, N2–O3; formed O3–H4
barrier 102 ± 3 kJ/mol

O=C([C@@H](Cl)CO)[C@@H:1](C[SiH3])[O:2][F:3]>>O=C(C(Cl)CO)[C:1](C[SiH3])=[O:2].[FH:3]
broken C1–H4, O2–F3; formed F3–H4
barrier 163 ± 4 kJ/mol

C/[CH:3]=N\C=[N:4]\N.NC(O)=[C:1]=[C:2]=S>>C[CH:3]1N=C[N:4](N)/[C:1](=C(\N)O)[C:2]1=S
formed C1–N4, C2–C3
barrier 122 ± 4 kJ/mol

O=C[C@:1]12N[C@@:2]1(Cl)CO2>>[O-]/C=[C:1]1\[NH+]=[C:2](Cl)CO1
broken C1–C2
barrier 104 ± 9 kJ/mol

O=C[C@@:1]12N[C@:2]1(Cl)CO2>>[O-]/C=[C:1]1/[NH+]=[C:2](Cl)CO1
broken C1–C2
barrier 105 ± 9 kJ/mol

O=C[C@@:1]12OC[C@:3]1([Cl:4])[NH:2]2>>O=C[C:1]1([Cl:4])OC[C:3]1=[NH:2]
broken C1–N2, C3–Cl4; formed C1–Cl4
barrier 149 ± 2 kJ/mol

O=C[C@:1]12[C@](Cl)(C[O:3]1)[NH:2]2>>O=C[C:1]1=[N:2]C1(Cl)C[OH:3]
broken C1–O3, N2–H4; formed O3–H4
barrier 230 ± 3 kJ/mol

O=C[C@@]12O[CH2:3][C@:2]1(Cl)[NH:1]2>>O=CC1(O[CH3:3])[N:1]=[C:2]1Cl
broken N1–H4, C2–C3; formed C3–H4
barrier 278 ± 2 kJ/mol

C=N[C@@H](C)[C@@:1](SC)([Br:2])[CH2:3]Cl>>C=NC(C)/[C:1](SC)=[CH:3]\Cl.[BrH:2]
broken C1–Br2, C3–H4; formed Br2–H4
barrier 135 ± 3 kJ/mol

C=[N:1][C@@H:2](C)[C@@:3](CCl)(SC)[Br:4]>>C=[N:1][C@@:3](CCl)(SC)[C@@H:2](C)[Br:4]
broken N1–C2, C3–Br4; formed N1–C3, C2–Br4
barrier 257 ± 3 kJ/mol

C=[N:1][C@H:2]([C@@](Br)(CCl)SC)[CH3:3]>>C=[NH:1].CSC(Br)(CCl)[CH:2]=[CH2:3]
broken N1–C2, C3–H4; formed N1–H4
barrier 285 ± 3 kJ/mol

C=N[C@@H](C)[C@:1](CCl)([Br:2])[S:3][CH3:4]>>C=N[C@@H](C)[C@:1](CCl)([S:3][Br:2])[CH3:4]
broken C1–Br2, S3–C4; formed C1–C4, Br2–S3
barrier 307 ± 3 kJ/mol

C=N[C@@H](C)[C@@:1](Br)([CH2:2]Cl)[S:3]C>>C=NC(C)/[C:1](Br)=[CH:2]/Cl.C[SH:3]
broken C1–S3, C2–H4; formed S3–H4
barrier 308 ± 9 kJ/mol

C[C@@H]([C@@](Br)(CCl)S[CH3:3])[N:2]=[CH2:1]>>C[C@H]1[C@@](Br)(CCl)S[CH2:3][CH2:1][NH:2]1
broken C3–H4; formed C1–C3, N2–H4
barrier 386 ± 3 kJ/mol

CC(C)=C(C=O)/[N:4]=[C:1](\C)[N:2]=[NH:3]>>CC(C)=C(C=O)[NH:4][C:1]C.[N:2]#[N:3]
broken C1–N2, N3–H5; formed N4–H5
barrier 100 ± 3 kJ/mol

CC(=C(C=O)/N=[C:1](\C)N=N)[CH3:2]>>CC(/C(C=O)=N\[CH:1](C)N=N)=[CH2:2]
broken C2–H3; formed C1–H3
barrier 178 ± 3 kJ/mol

C[C:2](C)=C(C=O)/N=C(/N=N)[CH3:1]>>C[CH:2](C)/C(C=O)=N/C(N=N)=[CH2:1]
broken C1–H3; formed C2–H3
barrier 271 ± 3 kJ/mol

CC(C)=[C:2](/N=C(/N=N)[CH3:1])[CH:3]=O>>CC(C)=[C:2]=NC(N=N)=[CH2:1].O=[CH2:3]
broken C1–H4, C2–C3; formed C3–H4
barrier 330 ± 3 kJ/mol

C=N[CH:1](F)Br.CCCC1[CH2:2][O:3]1>>C=N[C@:1](F)(Br)[CH2:2][C@H](CCC)[OH:3]
broken C1–H4, C2–O3; formed C1–C2, H4–O3
barrier 296 ± 9 kJ/mol

CC[CH2:3]C1CO1.FC(Br)[N:2]=[CH2:1]>>CC[C@H:3]([C@@H]1CO1)[CH2:1][NH:2][C@@H](F)Br
broken C3–H4; formed C1–C3, N2–H4
barrier 339 ± 3 kJ/mol

CC[C:1](C)([SH:2])[O:3]C=[O:4]>>C(=[O:3])[OH:4].CC[C:1](C)=[S:2]
broken C1–O3, S2–H5; formed O4–H5
barrier 105 ± 2 kJ/mol

C[CH2:1][C:2](C)(S)[O:3]C=[O:4]>>C(=[O:3])[OH:4].C/[CH:1]=[C:2](\C)S
broken C1–H5, C2–O3; formed O4–H5
barrier 188 ± 2 kJ/mol

CC[C:1](C)([SH:2])[O:3][CH:4]=O>>CC[C:1](C)=[O:3].O=[CH:4][SH:2]
broken C1–S2, O3–C4; formed S2–C4
barrier 220 ± 2 kJ/mol

CC[C:1](OC=O)([CH3:2])[SH:3]>>CC[C:1](OC=O)=[CH2:2].[SH2:3]
broken C1–S3, C2–H4; formed S3–H4
barrier 289 ± 2 kJ/mol